Isomers, calculated energies in kJ/mol (electronic energies, gas phase; best shapes found; ±2 kJ/mol)

| isomer | energy |
|---|---|
| COC1C=C1C(N)=O | 0 |
| COC1C=C1C(=N)O | 47 |
| N/C(O)=C1/[C@@H]2CO[C@H]12 | 75 |
| CO[C@H]1C2=C(N)O[C@@H]21 | 224 |

| isomer | energy |
|---|---|
| COC(=O)/C=C\O[Si](C)(C)C | 0 |
| CO/C(=C/C=O)O[Si](C)(C)C | 41 |
| COC(=O)C[C]O[Si](C)(C)C | 200 |